FCc1cccs1 with 11 partners: lowest computed barriers found (gas phase, electronic energies; relative to separate molecules; ±0.8 kcal/mol)

barrier and reaction energy in kcal/mol
borane → BC1C=C(CF)SC1   4.7   -15.1
ozone → FC[C@@]12OOO[C@@H]1C=CS2   6.5   -38.1
hydrogen bromide → FCC1(Br)C=CCS1   26.5   0.5
cyclopentadiene → FCC1=C[C@@H]2[C@H](S1)[C@H]1C=C[C@@H]2C1   26.6   -11.4
isoprene → CC1=CC[C@@H]2C=CS[C@]2(CF)C1   32.3   -24.2
1-methoxybutadiene → CO[C@@H]1C=CC[C@H]2C=CS[C@]21CF   32.6   -16.6
methyl vinyl ether → CO[C@@H]1C[C@@H]2C=C[C@@]1(CF)S2   34.5   -5.6
furan → FC[C@@]12C=C[C@@H](S1)[C@H]1C=CO[C@H]12   36.1   3.9
hydroxyborane → OB[C@@H]1C=C[C@@H](CF)S1   41.0   -14.6
pyridine → FCC1=C[C@@H]2[C@H](S1)[C@H]1C=C[C@@H]2N=C1   41.0   12.9
silane → FCC1([SiH3])C=CCS1   44.0   -9.7